Computed reactant, transition state and product (gas phase, electronic energies; ±0.6 kcal/mol)

C=C[C@@H](C#CO)[C@@H](C)N → C[C@@H](N)[C@@H]1C(=C=O)[C@@H]1C

Reactant (Å):
C -0.581 -2.294 0.695
C 0.296 -1.708 -0.116
C 0.479 -0.221 -0.324
C 0.016 0.106 -1.681
C -0.388 0.335 -2.792
O -0.763 0.647 -4.014
C -0.183 0.688 0.734
C 0.494 0.532 2.087
N -0.158 2.102 0.381
H -0.648 -3.371 0.741
H -1.253 -1.734 1.330
H 0.932 -2.330 -0.737
H 1.556 -0.012 -0.292
H -1.516 0.101 -4.260
H -1.234 0.404 0.814
H -0.020 1.135 2.831
H 1.527 0.884 2.021
H 0.515 -0.504 2.415
H 0.801 2.429 0.349
H -0.534 2.232 -0.550

Transition state (Å), 36.1 kcal/mol above it:
C -1.002 -1.818 -0.625
C 0.297 -1.322 -0.644
C 0.778 0.061 -0.322
C 0.434 0.384 -1.735
C -0.555 0.158 -2.449
O -1.531 -0.531 -2.826
C 0.022 0.861 0.737
C 0.346 0.332 2.122
N 0.305 2.288 0.685
H -1.109 -2.889 -0.736
H -1.758 -1.323 -0.028
H 1.059 -1.962 -1.075
H 1.848 0.081 -0.119
H -1.460 -1.353 -1.939
H -1.048 0.745 0.545
H -0.224 0.872 2.874
H 1.408 0.468 2.339
H 0.120 -0.731 2.199
H 1.287 2.453 0.874
H 0.121 2.643 -0.245

Product (Å), at -19.9 kcal/mol:
C -0.984 -2.003 -0.450
C 0.263 -1.303 -0.921
C 0.716 0.021 -0.361
C 0.179 -0.064 -1.745
C -0.520 0.557 -2.633
O -1.087 1.123 -3.487
C -0.047 0.764 0.715
C 0.419 0.315 2.090
N 0.083 2.216 0.620
H -0.776 -2.600 0.438
H -1.777 -1.297 -0.216
H 1.068 -1.969 -1.213
H 1.793 0.159 -0.304
H -1.353 -2.674 -1.225
H -1.108 0.541 0.605
H -0.140 0.834 2.865
H 1.478 0.541 2.223
H 0.286 -0.760 2.213
H 1.056 2.482 0.715
H -0.215 2.533 -0.296

Bond lengths, start to saddle to product (Å; atoms in order): O6–H14 0.96, 1.21, 4.43; C1–H14 5.58, 1.47, 1.09; C2–C4 2.41, 2.03, 1.49


C1OC2=C(O1)OO2 → O=C1OCOC1=O (ring opening)

Reactant (Å):
C 0.638 0.784 -0.686
O -0.345 -0.153 -1.180
C -0.985 -0.498 -0.036
O -1.230 -1.811 0.423
O -0.403 -1.457 1.627
C -0.243 -0.179 1.045
O 0.926 0.397 0.677
H 0.192 1.779 -0.675
H 1.537 0.734 -1.287

Transition state (Å), 5.5 kcal/mol above it:
C 0.627 0.794 -0.682
O -0.338 -0.162 -1.183
C -0.934 -0.532 -0.036
O -1.261 -1.867 0.324
O -0.418 -1.361 1.716
C -0.208 -0.203 1.054
O 0.969 0.363 0.651
H 0.145 1.770 -0.621
H 1.504 0.795 -1.316

Product (Å), at -162.8 kcal/mol:
C 0.582 0.798 -0.650
O -0.431 -0.069 -1.133
C -0.842 -0.882 -0.133
O -1.681 -1.714 -0.227
O -0.068 -0.977 2.184
C -0.019 -0.506 1.097
O 0.809 0.493 0.715
H 0.240 1.826 -0.735
H 1.495 0.628 -1.213

Changing bonds at start, saddle and product (Å; atoms numbered as listed): O4–O5 1.50, 1.70, 2.99


SC1=CCC=C(S)C1 → S=C1CCC=C(S)C1 ([1,3] hydrogen shift)

Reactant (Å):
S -0.312 -1.849 2.525
C -0.006 -0.894 1.073
C 1.088 -0.996 0.317
C 1.318 -0.168 -0.907
C 0.201 0.782 -1.204
C -0.894 0.882 -0.449
S -2.230 1.987 -0.769
C -1.130 0.059 0.784
H 0.828 -2.550 2.493
H 1.862 -1.705 0.587
H 1.474 -0.826 -1.769
H 2.254 0.390 -0.800
H 0.308 1.409 -2.081
H -1.712 2.544 -1.869
H -2.065 -0.501 0.676
H -1.278 0.721 1.642

Transition state (Å), 57.3 kcal/mol above it:
S -0.125 -1.784 2.637
C -0.186 -0.945 1.155
C 0.962 -1.174 0.382
C 1.380 -0.205 -0.696
C 0.277 0.744 -1.070
C -0.891 0.838 -0.431
S -2.184 1.952 -0.878
C -1.250 0.032 0.787
H 1.324 -1.633 1.728
H 1.177 -2.222 0.194
H 1.698 -0.747 -1.588
H 2.253 0.371 -0.372
H 0.465 1.387 -1.923
H -1.558 2.512 -1.918
H -2.172 -0.539 0.618
H -1.463 0.700 1.623

Product (Å), at -1.2 kcal/mol:
S 0.054 -1.144 2.909
C -0.117 -0.893 1.318
C 0.883 -1.340 0.297
C 1.449 -0.118 -0.433
C 0.359 0.809 -0.886
C -0.877 0.778 -0.377
S -2.204 1.818 -0.892
C -1.291 -0.158 0.733
H 1.670 -1.922 0.768
H 0.364 -1.967 -0.435
H 2.030 -0.449 -1.294
H 2.142 0.412 0.226
H 0.601 1.528 -1.660
H -1.546 2.437 -1.879
H -1.996 -0.896 0.334
H -1.814 0.388 1.518

Bond lengths, start to saddle to product (Å; atoms in order): S1–H9 1.34, 1.72, 2.79; C3–H9 2.69, 1.47, 1.09